Computed reactant, transition state and product (gas phase, electronic energies; from a machine-learned potential, ±3 kJ/mol)

CC(C)(C)C(N)/C=C/NO → CC(C)(C)[C@@H](N)[C@H](O)C=N ([1,3] shift of a group)

26
reactant, positions in Å
C -0.99 -1.79 0.69
C -0.53 -0.39 1.09
C -0.22 -0.37 2.59
C -1.65 0.62 0.82
C 0.73 0.04 0.30
N 1.87 -0.83 0.65
C 0.56 -0.02 -1.18
C 0.52 1.06 -1.96
N 0.20 1.04 -3.33
O 1.16 1.83 -4.05
H -1.35 -1.81 -0.34
H -0.18 -2.51 0.78
H -1.81 -2.11 1.33
H -1.13 -0.53 3.16
H 0.21 0.59 2.89
H 0.48 -1.17 2.86
H -2.54 0.35 1.38
H -1.35 1.62 1.11
H -1.91 0.64 -0.24
H 0.91 1.09 0.57
H 2.66 -0.58 0.07
H 2.14 -0.68 1.61
H 0.46 -1.01 -1.63
H 0.64 2.06 -1.55
H 0.30 0.10 -3.69
H 0.61 2.44 -4.54

26
transition state, 188 kJ/mol above the reactant
C -1.02 -1.68 0.60
C -0.56 -0.30 1.04
C -0.08 -0.36 2.49
C -1.71 0.70 0.95
C 0.62 0.21 0.16
N 1.80 -0.64 0.33
C 0.28 0.19 -1.29
C -0.11 1.30 -2.02
N -0.19 1.29 -3.34
O 1.91 0.58 -3.12
H -1.49 -1.65 -0.38
H -0.19 -2.37 0.57
H -1.76 -2.06 1.31
H -0.92 -0.59 3.15
H 0.34 0.60 2.81
H 0.67 -1.13 2.63
H -2.53 0.38 1.59
H -1.40 1.69 1.27
H -2.09 0.77 -0.07
H 0.80 1.25 0.45
H 2.50 -0.37 -0.35
H 2.21 -0.49 1.25
H 0.34 -0.77 -1.79
H -0.18 2.27 -1.53
H -0.13 0.33 -3.67
H 2.70 0.51 -3.67

26
product, -144 kJ/mol relative to the reactant
C -0.62 -1.77 0.58
C -0.34 -0.29 0.80
C 0.09 -0.08 2.25
C -1.62 0.50 0.56
C 0.81 0.23 -0.11
N 2.07 -0.51 0.03
C 0.47 0.30 -1.63
C -0.25 1.57 -1.99
N -1.34 1.69 -2.63
O 1.67 0.33 -2.38
H -0.86 -2.00 -0.46
H 0.22 -2.41 0.88
H -1.47 -2.07 1.18
H -0.69 -0.43 2.93
H 0.27 0.98 2.46
H 1.00 -0.63 2.49
H -2.35 0.24 1.33
H -1.45 1.58 0.62
H -2.06 0.28 -0.41
H 1.03 1.25 0.20
H 2.58 -0.21 0.84
H 1.91 -1.51 0.11
H -0.14 -0.56 -1.93
H 0.27 2.48 -1.70
H -1.72 0.77 -2.86
H 2.34 -0.02 -1.77

Changing bonds at start, saddle and product (Å; atoms numbered as listed): N9–O10 1.44, 2.22, 3.31; C7–O10 3.46, 2.48, 1.41